Calculated reactions (gas phase, no zero-point energy; ±0.6 kcal/mol)

C[C@@:1]1(O)[C@H:2](N)[O:3][C@H:4]1O → C/[C:1](O)=[CH:2]/N.O[CH:4]=[O:3] (retro-[2+2] cycloaddition): broken C1–C4, C2–O3; activation energy 27.5 kcal/mol

C[C@@]1(O)[C@H](N)[O:1][C@H:2]1[OH:3] → C[C@@](O)([C@H](N)[OH:1])[CH:2]=[O:3] (rearrangement): broken O1–C2, O3–H4; formed O1–H4; activation energy 42.3 kcal/mol

C[C@@:1]1(O)[C@H:2](N)[O:3][C@H:4]1O → C/[C:1](O)=[CH:4]\O.N[CH:2]=[O:3] (retro-[2+2] cycloaddition): broken C1–C2, O3–C4; activation energy 56.8 kcal/mol

N[C@@H]1O[C@@H](O)[C@:2]1([CH3:1])[OH:3] → N[C@@H]1O[C@@H](O)[C:2]1=[CH2:1].[OH2:3] (loss of water): broken C1–H4, C2–O3; formed O3–H4; activation energy 76.4 kcal/mol